Calculated reaction energies (electronic energies, gas phase; products apart; from a machine-learned potential, ±0.04 eV)

From CC(=O)NCOCCc1ccccc1

| product | reaction energy (eV) | kind |
|---|---|---|
| C/C(O)=N\COCCc1ccccc1 | 0.70 | [1,3] hydrogen shift |
| C=C=O.NCOCCc1ccccc1 | 1.79 | loss of ketene |
| C.O=C=NCOCCc1ccccc1 | 0.78 | loss of methane |